Lowest calculated barriers found (gas phase, no zero-point energy; reactants and products apart; closed-shell steps only)

{
 "reactant": "O=C1SCC[C@@H]2C[C@@H]12",
 "reactions_kj_mol": [
  {
   "product": "C=C1CCCSC1=O",
   "barrier": 210,
   "reaction_energy": -123,
   "error": 9
  }
 ]
}

---

{
 "reactant": "CC(=S)[C@@]12C[C@@H]1O2",
 "reactions_kj_mol": [
  {
   "product": "C=C(C=O)C(C)=S",
   "barrier": 73,
   "reaction_energy": -209,
   "error": 2
  },
  {
   "product": "CC1=C(CC=O)S1",
   "barrier": 83,
   "reaction_energy": -94,
   "error": 2
  },
  {
   "product": "C=CC(=O)C(C)=S",
   "barrier": 101,
   "reaction_energy": -213,
   "error": 2
  }
 ]
}

---

{
 "reactant": "CC(C)(C)NS",
 "reactions_kj_mol": [
  {
   "product": "C.CC(C)=[NH+][S-]",
   "barrier": 256,
   "reaction_energy": 58,
   "error": 2,
   "type": "loss of methane"
  }
 ]
}

---

{
 "reactant": "CN1NC[SiH2]1.OC1(S)CC=N1",
 "reactions_kj_mol": [
  {
   "product": "CN1NC[SiH2]1.N=CCC(=O)S",
   "barrier": 44,
   "reaction_energy": -100,
   "error": 3
  }
 ]
}